Calculated reactions (gas phase, electronic energies; relative to separate molecules; closed-shell steps only)

Start: C[C+](C)C(C)C
  CCC[C+](C)C   Ea = 18 ± 1 kcal/mol
  C[CH+]CC(C)C   Ea = 18 ± 1 kcal/mol

Start: CC(=O)CC(=N)N
  C=C([O-])CC(N)=[NH2+]   Ea = 37 ± 1 kcal/mol  ([1,5] hydrogen shift)
  CC(=O)C=C(N)N   Ea = 51 ± 1 kcal/mol  ([1,3] hydrogen shift)
  C=C(C)O.N=C=N   Ea = 52 ± 1 kcal/mol
  C=C(O)CC(=N)N   Ea = 57 ± 1 kcal/mol
  CC1(O)CC(=N)N1   Ea = 60 ± 1 kcal/mol
  CC(=O)CC#N.N   Ea = 65 ± 1 kcal/mol  (loss of ammonia)
  C/C(O)=C/C(=N)N   Ea = 66 ± 1 kcal/mol  ([1,3] hydrogen shift)
  CC1(O)CC(N)=N1   Ea = 67 ± 1 kcal/mol
  C.N=C1CC(=O)N1   Ea = 91 ± 1 kcal/mol  (loss of methane)
  CC(C)=O.N#CN   Ea = 103 ± 1 kcal/mol  (loss of acetone)

Start: CC(=O)OC(C)=O.[CH2-][S+](C)C
  CC(=O)C[S+](C)C.CC(=O)[O-]   Ea = -1 ± 1 kcal/mol  (substitution at carbon)

Start: NC(=O)c1cncs1
  N=C(O)c1cncs1   Ea = 46 ± 1 kcal/mol  ([1,3] hydrogen shift)
  N=C=O.c1cscn1   Ea = 75 ± 1 kcal/mol  (loss of isocyanic acid)
  NC(=O)C=C=NC=S   Ea = 99 ± 1 kcal/mol
  O=C1NC12C=NCS2   Ea = 101 ± 1 kcal/mol

Start: [SiH3]c1cncs1
  [SiH2]=C1C=NCS1   Ea = 79 ± 1 kcal/mol  ([1,5] hydrogen shift)
  C1=N[C@@H]2[SiH2][C@@H]2S1   Ea = 81 ± 1 kcal/mol
  [SiH3]C=C=NC=S   Ea = 93 ± 1 kcal/mol
  C1=C[SiH2]SC=N1   Ea = 97 ± 1 kcal/mol

Start: C=CCNCl.CCN1CC1S
  CCN1C[C@@H]1S[C@@H](C)CNCl   Ea = 46 ± 1 kcal/mol  (addition)

Start: CC(Cl)S/C(O)=N\O
  CC(Cl)SC(=O)NO   Ea = 40 ± 1 kcal/mol  ([1,3] hydrogen shift)
  CC(S)Cl.O=C=NO   Ea = 48 ± 1 kcal/mol
  C=CCl.ONC(O)=S   Ea = 52 ± 1 kcal/mol
  C=CS/C(O)=N\O.Cl   Ea = 55 ± 1 kcal/mol  (loss of hydrogen chloride)
  CCCl.O=NC(O)=S   Ea = 68 ± 2 kcal/mol

Start: NC1SCOC(F)=C1N=C=O
  C=S.N/C=C(\N=C=O)C(=O)F   Ea = 19 ± 1 kcal/mol  (retro-[4+2] cycloaddition)
  C=S.N/C=C(/N=C=O)C(=O)F   Ea = 21 ± 1 kcal/mol  (retro-[4+2] cycloaddition)
  O=C1N=C2[C@@H](F)OCS[C@@H]2N1   Ea = 73 ± 1 kcal/mol
  O=C1NC2=C(F)OCSC2N1   Ea = 75 ± 1 kcal/mol
  N[C@@H]1S[C@@H]2O[C@]2(F)/C1=N\C=O   Ea = 92 ± 1 kcal/mol
  N=CSCOC(F)=C=NC=O   Ea = 92 ± 1 kcal/mol

Start: C=C(Cl)C(=S)C[C@@H](N)[C@H](C)O
  C=C(S)C(=C)Cl.CC(O)C=N   Ea = 38 ± 1 kcal/mol
  C[C@@H]1OCC(Cl)=C(S)C[C@H]1N   Ea = 62 ± 1 kcal/mol
  C/C(Cl)=C1/C[C@H]([C@H](C)O)NS1   Ea = 64 ± 1 kcal/mol
  C=C(Cl)[C@]1(S)C[C@@H](N)[C@@H](O)C1   Ea = 68 ± 2 kcal/mol
  C=C(Cl)C(=S)C/C(N)=C/C.O   Ea = 78 ± 1 kcal/mol  (loss of water)

Start: C/C([SiH3])=C1\C\C1=N\O
  CC([SiH3])C1=C(N=O)C1   Ea = 44 ± 1 kcal/mol  ([1,5] hydrogen shift)
  C/C([SiH3])=C1\C\C1=[NH+]\[O-]   Ea = 57 ± 1 kcal/mol  ([1,2] hydrogen shift)
  CC(=[SiH2])C1=C(NO)C1   Ea = 60 ± 1 kcal/mol  ([1,5] hydrogen shift)

Start: C=C=C(CCO)C(C)N
  C=CC(=C)C(C)N.C=O   Ea = 41 ± 1 kcal/mol  (loss of formaldehyde)
  CC1=C(C(C)N)CCO1   Ea = 56 ± 1 kcal/mol
  C=CN.CC#CCCO   Ea = 58 ± 1 kcal/mol
  C=C1OCC[C@@H]1[C@@H](C)N   Ea = 65 ± 1 kcal/mol
  C=C=C(C=C)C(C)N.O   Ea = 65 ± 1 kcal/mol  (loss of water)
  C=C=CCCO.CC=N   Ea = 75 ± 1 kcal/mol
  C=C=C(C=C)CCO.N   Ea = 75 ± 1 kcal/mol  (loss of ammonia)

Start: CNC(=N)CCBr
  C/N=C(/N)CCBr   Ea = 47 ± 1 kcal/mol  ([1,3] hydrogen shift)
  C=CC(=[NH2+])NC.[Br-]   Ea = 55 ± 1 kcal/mol  (loss of bromide)
  CN/C(N)=C\CBr   Ea = 62 ± 1 kcal/mol  ([1,3] hydrogen shift)
  CN/C(N)=C/CBr   Ea = 65 ± 1 kcal/mol  ([1,3] hydrogen shift)
  CNC(=N)C(C)Br   Ea = 65 ± 1 kcal/mol
  Br.C=NC(=N)CC   Ea = 71 ± 1 kcal/mol  (loss of hydrogen bromide)
  CCBr.CN=C=N   Ea = 96 ± 1 kcal/mol
  CCBr.CNC#N   Ea = 105 ± 1 kcal/mol
  CN/C=N/CCBr   Ea = 107 ± 2 kcal/mol